Isomers, calculated energies in kcal/mol (electronic energies, gas phase; best shapes found; from a machine-learned potential, ±0.6 kcal/mol)

C=N/C(C)=C\C(C)=P  0
CC1=NC/C1=C(/C)P  2
C=N/C(C)=C\C(=C)P  4
CC/N=C(/C)C#CP  8
CC#C/C(C)=N\CP  11
C=NC(C)=C=C(C)P  15
C/N=C(/C)C1=C(P)C1  28

---

CCCC(N)C(=O)SN  0
NS[C@@]1(O)CCC[C@H]1N  2
NCCCCC(=O)SN  2
CCCC(O)(C=N)SN  13

---

CCB(S)/C(S)=C\F  0
CCB(S)C(=S)CF  0
CCB1SC1(S)CF  6

---

CNNC(=O)OC(O)OO  0
CNNC(=O)OOCOO  64
CN/N=C(/O)OOCOO  88

---

CC(C)C=[N+](C)C  0
C=[N+](C)C(C)CC  5
C=[N+](C)CC(C)C  6

---

COCC1=C(C)CN=C1  0
COCC1=CC(C)N=C1  1
COCC1=CN=CC1C  4
COCC1(C)C=CN=C1  5
COC[C@@H]1C=N[C@H]2C[C@H]21  15

---

CNOCC=O  0
CNO/C=C\O  5
CN1OCC1O  7
CNO/C=C/O  10

---

SC12CC=C1CCCC2  0
C=C1[C@@H]2C[C@@]1(S)C[C@@H]2C  7
C=CCC(=S)C(=C)CC  9
C=C1CC[C@@]12C[C@H](C)S2  13
C=CCCC1=C(S)CC1  18
C=CCC1(S)CCC1=C  19

---

C=C(N=C=O)C(O)Br  0
C=C1NC(=O)C1(O)Br  12
CC1(Br)N=C(O)C1=O  14
C=C1N=C(O)C1(O)Br  29
C=C1N[C@@]2(O)O[C@@]12Br  55

---

O[C@@H]1CO[C@H](Br)C1  0
CC(Br)OCC=O  9
O=CCOCCBr  16
CC(Br)O/C=C/O  19